Easiest reactions found, calculated (electronic energies, gas phase; reactants and products apart)

# CC1CC=NS1.NC=C=C=O
1. C[C@H]1C[C@@H](C(=C=O)C=N)NS1; activation energy 48 ± 3 kJ/mol, reaction energy -82 ± 3 kJ/mol
2. CC1CCN(C(=C=O)C=N)S1; activation energy 201 ± 9 kJ/mol, reaction energy -37 ± 3 kJ/mol
3. C[C@H]1C[C@H](NC=C=C=O)NS1; activation energy 248 ± 3 kJ/mol, reaction energy -40 ± 3 kJ/mol

* * *

# C#CC(C)=C=NCN
1. C#CC(C)C#N.C=N; activation energy 116 ± 2 kJ/mol, reaction energy 4 ± 2 kJ/mol
2. C#C/C(C)=C/N=C/N; activation energy 253 ± 2 kJ/mol, reaction energy -91 ± 2 kJ/mol
3. C#CC(C)C1=NCN1; activation energy 323 ± 2 kJ/mol, reaction energy -6 ± 2 kJ/mol